Isomers by computed energy, kcal/mol (gas phase, electronic energies; best shapes found; ±0.7 kcal/mol)

C#CC(=C)C(C)(O)/C=C/N  0
CC1=C=CC(N)=CC1(C)O  5
C#C[C@@]1(C)[C@H](C=N)[C@@]1(C)O  6
C#C[C@@]1(C)C[C@@]1(O)/C=C/N  8
CC1=C=COC1(C)/C=C/N  23
C[C@@]1(O)C2=C=C[C@@H](N)[C@H]1C2  31
C[C@@]1(O)C2=C=C[C@H](N)[C@@H]1C2  32

C=C=CC(=S)C(=O)OCC  0
C=C=C[C@@]1(S)C(=O)O[C@H]1C  2
C=C=C=C(S)C(=O)OCC  7
C=CC1=C(C(=O)OCC)S1  13